Isomers, calculated energies in kcal/mol (gas phase, electronic energies; best shapes found; from a machine-learned potential, ±0.6 kcal/mol)

C=NN[C@@H](Br)[C@@H](O)CC  0.0
CC[C@H](O)[C@H](Br)/N=N/C  5.0
CCC(O)/C(Br)=N\NC  6.0

---

CC1CCC(=C=C=S)C1  0.0
C=CCCC(=C)C=C=S  10.2
C[C@]12CC[C@@]1(C=C=S)C2  20.1

---

CCC1=CO[SiH](C)C1  0.0
CC/C(C=O)=C/[SiH2]C  38.5
CCC1=COC[SiH2]C1  46.7
C=[SiH]CC(C=O)CC  63.9

---

SC1CCCN=C1Br  0.0
Br[C@@]12CC[C@@H]1SCN2  8.6
C/N=C(\Br)CCC=S  15.6
C=N[C@]1(Br)CC[C@@H]1S  22.1